Isomers, calculated energies in kcal/mol (electronic energies, gas phase; best shapes found; ±0.5 kcal/mol)

| isomer | energy |
|---|---|
| C[C@@H](O)C[Si@@H](C)S | 0 |
| C[SiH2][C@H](S)[C@@H](C)O | 27 |
| C[SiH2][C@@H](O)[C@H](C)S | 33 |